Calculated relative energies of isomers, kcal/mol (gas phase, no zero-point energy; best shapes found; machine-learned potential, ±0.6 kcal/mol)

| isomer | energy |
|---|---|
| CC1=C(O)CCCC1=N | 0.0 |
| CCC/C(O)=C(/C)C#N | 5.9 |
| C/C=C(\O)CCCC#N | 9.7 |
| CCCC(=N)C(C)=C=O | 17.4 |
| C[C@]12C(=N)[C@H]1CC[C@H]2O | 33.1 |

---

| isomer | energy |
|---|---|
| CC[C@H]1SC=C(F)[C@H]1C | 0.0 |
| CCC/C(C)=C(/F)C=S | 12.3 |
| C/C=C(\F)CS/C=C/C | 16.3 |
| CC/C=C(\C)C(F)C=S | 18.2 |
| CC[C@@H]1[C@H](C)[C@@]1(F)C=S | 21.5 |
| CCC1[SH+]C=C(F)[C-]1C | 51.5 |

---

| isomer | energy |
|---|---|
| C=N[C@](O)(NC)[C@H](C)[SiH2]C | 0.0 |
| C=N[C@](NC)([SiH2]C)[C@@H](C)O | 9.9 |
| C=NC([NH2+]C)([SiH2]C)[C-](C)O | 77.6 |

---

| isomer | energy |
|---|---|
| CC(=O)S/C(F)=C(\C)Br | 0.0 |
| C=C(Br)C(F)(S)C(C)=O | 7.6 |
| CC1(S)OCC(Br)=C1F | 11.5 |
| C=C(Br)[C@]1(F)S[C@]1(C)O | 13.1 |
| C=C(O)C(F)(S)C(=C)Br | 19.7 |